Calculated relative energies of isomers, kcal/mol (gas phase, electronic energies; best shapes found; ±0.6 kcal/mol)

C#C/C=N/CC=C=N < C#CC(C=C=N)N=C < C#C/N=N/CC=C=C < C#C/N=N\CC=C=C < C#CNN1CC1C#C
0.0, 3.2, 34.5, 38.6, 52.2

C[C@@H](O)[C@@]1(O)CC[C@@H](C)S1 < CC[C@@]1(O)S[C@@H](C)O[C@@H]1C < CC[C@@]1([C@@H](C)O)OCCS1 < C=CS[C@](O)(CC)[C@@H](C)O
0.0, 8.7, 12.8, 20.3

C[C@]1(CN)S[C@H]1N < CC(C)(C=N)SN < C=C(C)C(N)SN < C[C@]1(SN)C[C@@H]1N
0.0, 5.2, 11.6, 19.1

C[C@H]1NCC[C@@]1(C)N < CCNC(C)C(C)=N < C=C(N)C(C)NCC
0.0, 9.7, 11.0

C=[N+](C)CB(O)O < C[NH+]1CC1B(O)O < C=NCB(O)[OH+]C
0.0, 6.4, 46.5

CC1(C)CCC(O)N1 < CC(C)(N)CCC=O < CC(CN)CCC=O < CC(C)(N)C/C=C/O
0.0, 6.4, 11.8, 14.8

N#Cc1ncoc1S < N#CC1=NCOC1=S < N#Cc1[nH+]coc1[S-] < C=NC1(C#N)SC1=O < C#[N+]/C(C#N)=C(\O)[S-] < N#CC(=C=S)N1CO1
0.0, 7.5, 15.5, 29.7, 42.5, 83.5

C[C@]1(Cl)CC(=O)[C@@H](N)CP1 < C[C@]1(Cl)CC(=O)[C@H](N)CP1 < C[C@]1(Cl)C[C@@H](O)C(=N)CP1 < CC(=N)C(=O)CC(C)(P)Cl < C=C(N)C(=O)CC(C)(P)Cl < C=C(N)/C(O)=C/C(C)(P)Cl
0.0, 3.1, 6.4, 17.5, 18.3, 27.9

C/N=C(\C)CCON < C=C(CN)CCON < CC1(CCON)CN1
0.0, 3.1, 11.0

CNCC(=O)OCOC=O < CN(C=O)CC1(O)OCO1 < CNCC1(OC=O)OCO1
0.0, 14.7, 28.2